[1,3] hydrogen shift, calculated (gas phase, electronic energies; closed-shell steps only)

(reaction energy; kcal/mol)
CCC=C=C(N)SC | CC/C=C/C(=N)SC | -22.5 ± 0.6
CC(N)=C=C(C=C=O)C(=O)Cl | C=C(N)/C=C(\C=C=O)C(=O)Cl | -15.8 ± 0.8
CP1C(C[SiH3])N1N | CP1[C-](C[SiH3])N1[NH3+] | 57.2 ± 0.5
N#CC/C([S-])=N\CF | N#C[CH-]/C(S)=N\CF | 7.8 ± 0.6
C=C(O)C(=O)OC | COC(=O)C(C)=O | -3.1 ± 0.3
C[C@H]1CC[C@H](C)N1CS | C[C@H]1CC[C@H](C)[NH+]1C[S-] | 16.2 ± 0.6
CC/N=N/C(=O)C=C=O | CC/N=N/C(O)=C=C=O | 18.4 ± 0.6
CC1=NOC(F)SC1 | C=C1CSC(F)ON1 | 12.2 ± 0.6
CCN1CNC=CC1=O | CCN1CNC=C=C1O | 56.2 ± 0.7
N=C[C@]1(F)C[C@@H](Cl)NC(=S)O1 | N=C[C@]1(F)C[C@@H](Cl)N=C(S)O1 | 8.4 ± 0.8
CNOCOC(N)=O | CNOCOC(=N)O | 19.6 ± 0.6
OC(=S)C1=C(O)OC=CO1 | O=C(S)C1=C(O)OC=CO1 | -2.1 ± 0.7
CNC(C)(S)C(C)=O | C=C(O)C(C)(S)NC | 10.0 ± 0.6
N=C1CC=C1C(=S)Cl | NC1=CC=C1C(=S)Cl | 12.9 ± 0.6
CC1=NC[C@H](F)[C@H](C)O1 | C=C1NC[C@H](F)[C@H](C)O1 | 15.8 ± 0.6